Calculated reactions (gas phase, no zero-point energy; relative to separate molecules; closed-shell steps only)

BrCPNC(O[C:2]#C[CH3:1])=[C:3]=[O:4]>>BrCPNC1=[C:3]([OH:4])[C:2](=C=[CH2:1])O1
broken C1-H5; formed C2-C3, O4-H5
barrier 165 ± 3 kJ/mol

CC#COC(=[C:1]=O)[NH:2][PH:3][CH2:4]Br>>Br[CH:4]=[PH:3].CC#COC([CH:1]=O)=[NH:2]
broken N2-P3, C4-H5; formed C1-H5
barrier 198 ± 4 kJ/mol

C(=[CH2:3])[OH:4].C[Si](C)(Cl)Cc1ccc[cH:1][cH:2]1>>C[Si](C)(Cl)CC1=CC=C[CH:1]([CH2:3]C=[O:4])[CH2:2]1
broken O4-H5; formed C1-C3, C2-H5
barrier 186 ± 4 kJ/mol

CO[CH2:1][CH:2](N(C)C)[F:3]>>CO/[CH:1]=[CH:2]/N(C)C.[FH:3]
broken C1-H4, C2-F3; formed F3-H4
barrier 158 ± 2 kJ/mol

CO[CH2:1][CH:2](F)[N:3](C)C>>CO/[CH:1]=[CH:2]\F.C[NH:3]C
broken C1-H4, C2-N3; formed N3-H4
barrier 304 ± 2 kJ/mol

CO[CH2:1][CH:2]([F:3])[N:4](C)C>>CO/[CH:1]=[CH:2]/[NH+:4](C)C.[F-:3]
broken C1-H5, C2-F3; formed N4-H5
barrier 306 ± 2 kJ/mol

CN(C)[CH:3](F)[CH2:2][O:1]C>>CN(C)[C:3](F)=[CH2:2].C[OH:1]
broken O1-C2, C3-H4; formed O1-H4
barrier 326 ± 2 kJ/mol

CN(C(F)C[O:2][CH3:1])[CH3:3]>>CN(C(F)C[OH:2])[CH2:3][CH3:1]
broken C1-O2, C3-H4; formed C1-C3, O2-H4
barrier 463 ± 9 kJ/mol

CCCC1(O)BSC=[C:1]=C1[OH:2]>>CCCC1(O)BSC=[CH:1]C1=[O:2]
broken O2-H3; formed C1-H3
barrier 141 ± 3 kJ/mol

C[CH2:1][CH2:2][C:3]1(O)BSC=[C:4]=C1O>>C[CH:1]=[CH2:2].OC1=[C:3](O)BSC=[CH:4]1
broken C1-H5, C2-C3; formed C4-H5
barrier 208 ± 3 kJ/mol

CCCC1(O)[BH:1][S:2][CH:3]=C=[C:4]1O>>CCC[C@@](O)([B:1]=[S:2])[C@@H:4](O)C#[CH:3]
broken B1-H5, S2-C3; formed C4-H5
barrier 312 ± 3 kJ/mol

CC[SiH:1](C)C[N:2]=[C:3]=S>>CC[Si:1]1(C)C[N:2]1[CH:3]=S
broken Si1-H4; formed Si1-N2, C3-H4
barrier 212 ± 2 kJ/mol

CC[SiH:1](C)[CH2:2][N:3]=C=[S:4]>>C(#[N:3])[SH:4].CC[Si:1](C)=[CH2:2]
broken Si1-H5, C2-N3; formed S4-H5
barrier 248 ± 2 kJ/mol

C[CH2:1][SiH:2](C)[CH2:3][N:4]=C=[S:5]>>C[CH2:1][CH2:3][SiH:2](C)[S:5]C#[N:4]
broken C1-Si2, C3-N4; formed C1-C3, Si2-S5
barrier 255 ± 2 kJ/mol

FC[O:3][N:2](CCCBr)[CH3:1]>>BrCCC[N:2]=[CH2:1].FC[OH:3]
broken C1-H4, N2-O3; formed O3-H4
barrier 230 ± 3 kJ/mol

C[N:1]([CH2:2]CCBr)[O:3]CF>>C/[N:1]=[CH:2]\CCBr.FC[OH:3]
broken N1-O3, C2-H4; formed O3-H4
barrier 242 ± 3 kJ/mol

FC[O:3][N:2](CCCBr)[CH3:1]>>FC[O:3][CH2:1][NH:2]CCCBr
broken C1-H4, N2-O3; formed C1-O3, N2-H4
barrier 325 ± 3 kJ/mol

C[N:1]([CH2:2][CH2:3]CBr)[O:4]CF>>C[N:1]([CH2:2][O:4]CF)[CH2:3]CBr
broken N1-O4, C2-C3; formed N1-C3, C2-O4
barrier 348 ± 3 kJ/mol

C[Si:1](C)(CS)[Cl:2].F[B:3](F)[F:4]>>C[Si:1](C)(CS)[F:4].F[B:3](F)[Cl:2]
broken Si1-Cl2, B3-F4; formed Si1-F4, Cl2-B3
barrier 118 ± 3 kJ/mol

C[Si](C)(Cl)C[SH:1].F[B:2](F)[F:3]>>C[Si](C)(Cl)C[S:1][B:2](F)F.[FH:3]
broken S1-H4, B2-F3; formed S1-B2, H4-F3
barrier 127 ± 3 kJ/mol

C[Si](Cl)(CS)[CH3:1].F[B:2](F)[F:3]>>C[Si](Cl)(CS)[CH2:1][B:2](F)F.[FH:3]
broken C1-H4, B2-F3; formed C1-B2, H4-F3
barrier 238 ± 3 kJ/mol

C[Si](C)(Cl)[CH2:1]S.F[B:2](F)[F:3]>>C[Si](C)(Cl)[CH:1](S)[B:2](F)F.[FH:3]
broken C1-H4, B2-F3; formed C1-B2, H4-F3
barrier 242 ± 3 kJ/mol

CN(C)[CH3:2].C[Si](C)(Cl)C[SiH3:1]>>CN(C)[CH2:2][SiH2:1]C[Si](C)(C)Cl.[H:3][H:4]
broken Si1-H3, C2-H4; formed Si1-C2, H3-H4
barrier 317 ± 3 kJ/mol

C[N:2](C)[CH3:3].C[Si](C)(Cl)C[SiH3:1]>>C[Si](C)(Cl)C[SiH2:1][N:2](C)C.[CH4:3]
broken Si1-H4, N2-C3; formed Si1-N2, H4-C3
barrier 337 ± 3 kJ/mol

CN(C)[CH3:3].C[Si:2](C)(Cl)[CH2:1][SiH3]>>CN(C)[CH2:3][Si:2](C)(C)Cl.[SiH3][CH3:1]
broken C1-Si2, C3-H4; formed C1-H4, Si2-C3
barrier 397 ± 3 kJ/mol